Calculated relative energies of isomers, eV (electronic energies, gas phase; best shapes found; machine-learned potential, ±0.02 eV)

| isomer | energy |
|---|---|
| N#CC(N)ON1NO1 | 0.00 |
| NC=C=NO/N=N/O | 0.33 |
| NC=C=NON1NO1 | 2.53 |

| isomer | energy |
|---|---|
| C=NC(CC)C(=O)CSC | 0.00 |
| C=N/C(CC)=C(\CO)SC | 0.52 |
| C=N[C@H](CC)[C@]1(SC)CO1 | 1.02 |
| C=N[C@H](CC)[C@]1(SC)[CH-][OH+]1 | 3.72 |

| isomer | energy |
|---|---|
| C/C=C/C(CCCl)=N\C | 0.00 |
| C/C=C/[C@]1(NC)C[C@@H]1Cl | 0.78 |
| CC[C@@H]1N(C)[C@]12C[C@@H]2Cl | 1.48 |

| isomer | energy |
|---|---|
| CC(=C=NS)CC#N | 0.00 |
| CC#CN(S)C1=NC1 | 2.44 |
| CC=C=[N+]([S-])C1=NC1 | 3.00 |

| isomer | energy |
|---|---|
| NSC(Cl)/C=C/Cl | 0.00 |
| NSC1[C@H](Cl)[C@H]1Cl | 0.40 |
| N=[S+][CH-]C(Cl)CCl | 0.72 |

| isomer | energy |
|---|---|
| CN=C=C(C)/C=N\N | 0.00 |
| C/N=C\C(C)=C/N=N | 0.07 |
| C/N=C1\[NH2+][N-]C=C1C | 0.11 |
| C/N=C1/[C@H](C)[C@H]1N=N | 0.83 |
| CN[C]/C(C)=C\N=N | 1.26 |